Loss of water, calculated barrier and reaction energy (gas phase, electronic energies; products apart; closed-shell steps only; machine-learned potential, ±0.7 kcal/mol)

barrier, reaction energy in kcal/mol
- CS(=O)(=O)C(N)(O)CCC(=O)O → CS(=O)(=O)C1(N)CCC(=O)O1.O: 49, +9
- C=C(C)CC(N)(O)P(C)C → C=C(C)CC(=N)P(C)C.O: 50, +12
- CCC(N)(O)CC(F)F → CCC(=N)CC(F)F.O: 52, +12
- OC1(/C(C#CCl)=C\F)CCN1 → F/C=C(/C#CCl)C1=NCC1.O: 54, +11
- C#CCC(N)(O)CC(C)=O → C#CCC(=N)CC(C)=O.O: 56, +14
- NC(O)CB(O)O → N/C=C\B(O)O.O: 61, +12